Isomers, calculated energies in kJ/mol (electronic energies, gas phase; best shapes found)

C=N/N=C(\S)SCC  0
C=[NH+]/N=C(\[S-])SCC  6 ± 2
CCSC(=S)/N=N\C  44 ± 2

---

CCC(O)(OC=O)[SiH2]C  0
C[SiH2][C@@]1(O)CC[C@@H](O)O1  7 ± 3
C[SiH2]C(=O)CCC(O)O  30 ± 3
C[SiH2]C(O)(O)CCC=O  35 ± 3

---

CC1C=CC=C1  0
C=C1CC=C1C  99 ± 1
C#CC/C=C/C  137 ± 1
C=CC1CC1=C  160 ± 1

---

CN(O)C(=O)C(N)Cl  0
CN(O)C(O)(Cl)C=N  81 ± 2
CN(O)[C@@]1(Cl)O[C@H]1N  132 ± 2

---

C=CC(=O)P  0
P=C1CCO1  64 ± 1
OCC=C=P  80 ± 1
PC1=CCO1  106 ± 1
PC1=[O+][CH-]C1  286 ± 2

---

C=C(C)CNCC  0
CCN1CC1(C)C  34 ± 2
CC[NH+]1[CH-]C1(C)C  233 ± 2